[R]NC(=S)NS ([1,3] hydrogen shift): calculated barriers for 5 substituents R (gas phase, electronic energies; lowest routes found)

R = tert-butyl: CC(C)(C)NC(=S)NS → CC(C)(C)/N=C(/S)NS

| R | barrier (eV) | reaction energy (eV) |
|---|---|---|
| methoxycarbonyl | 1.55 ± 0.03 | +0.55 ± 0.03 |
| phenyl | 1.62 ± 0.03 | +0.53 ± 0.03 |
| H | 1.77 ± 0.02 | +0.68 ± 0.02 |
| tert-butyl | 1.85 ± 0.03 | +0.85 ± 0.03 |
| cyclobutyl | 1.93 ± 0.03 | +0.91 ± 0.03 |